[1,3] hydrogen shift, calculated (gas phase, electronic energies; closed-shell steps only; from a machine-learned potential)

barrier, reaction energy in kcal/mol
- CC1CCC(=O)SC1=S → CC1CC=C(O)SC1=S: 69 ± 1, +15 ± 1
- C=C(CCl)/C(O)=C/CC → C=C(CCl)C(=O)CCC: 62 ± 1, -11 ± 1
- C=CN(OC)C1NC1=O → C=CN(OC)C1N=C1O: 73 ± 1, +8 ± 1
- NC[SH+]Cc1ccncc1 → [NH3+]CSCc1ccncc1: 19 ± 1, -19 ± 1
- C=C(N)N1CCC1C → CC(=N)N1CCC1C: 55 ± 1, -9 ± 1
- C/C=N\CC/C=C/N → C/C=N\CCCC=N: 68 ± 1, -1 ± 1
- O=NC1=CCCSC1 → [O-]NC1=CCC[S+]=C1: 62 ± 1, +28 ± 2
- NC(O)=C=C(C=O)C(=S)S → [NH3+]C([O-])=C=C(C=O)C(=S)S: 40 ± 1, +16 ± 1
- C=CNCC(C)C → C/C=N/CC(C)C: 63 ± 1, -5 ± 1
- CC#CC(=S)C[SiH3] → CC#C/C(S)=C/[SiH3]: 53 ± 1, +4 ± 1